Calculated reactions (gas phase, electronic energies; closed-shell steps only; machine-learned potential)

product, barrier (kcal/mol)

Start: C=C1CC1=S
C=C1SC1=C	29.9 ± 2.0  ([1,3] shift of a group)
S=C=C1CC1	37.8 ± 2.0  ([1,3] shift of a group)
C=CC1=CS1	57.8 ± 0.4
C=C=CC=S	62.3 ± 0.4

* * *

Start: CC1(N=N)CC=C(O)C1
CC1=CC=C(O)C1.N#N.[H][H]	38.2 ± 0.6
C[C@@]12CC(=O)[C@@H](C1)N2N	56.1 ± 0.7
C=CC1(O)CC(C)=NN1	56.4 ± 0.6  ([3,3] sigmatropic shift)
CC1([NH+]=N)CC=C([O-])C1	59.2 ± 0.6  ([1,5] hydrogen shift)
C=C(O)C1CC(C)=NN1	60.4 ± 0.6  ([3,3] sigmatropic shift)
CC1(N=N)CCC(=O)C1	70.0 ± 0.7  ([1,3] hydrogen shift)
C[C@@]12CC[C@@](O)(C1)N=N2	75.2 ± 2.2
C[C@@]12C=C(O)[C@@H](C1)N2N	76.0 ± 0.7
CC(C)(CC=C=O)N=N	92.0 ± 0.6

* * *

Start: CCCC(C)(CO)CO
C=O.CCCC(C)CO	92.0 ± 0.4  (loss of formaldehyde)

* * *

Start: C=CCC(F)(CF)C(C)=O
C=CCO/C(C)=C(/F)CF	51.0 ± 0.7  ([3,3] sigmatropic shift)
C=C1OCCCC1(F)CF	61.8 ± 0.7
C[C@@]1(O)CC=C[C@@]1(F)CF	65.2 ± 0.7
C=CC.CC(=O)/C(F)=C/F	65.2 ± 0.7  (loss of propene)
C=CC/C(=C/F)C(C)=O.F	74.8 ± 0.7  (loss of hydrogen fluoride)
C=C=O.C=CCC(F)CF	92.2 ± 0.7  (loss of ketene)
C=CCCC(F)(F)C(C)=O	92.4 ± 0.7
C=C[C@@H](C(C)=O)[C@H](F)CF	108.8 ± 0.7

* * *

Start: C/N=C\N(C)P
C=N/C=N/C.P	54.1 ± 0.4
CNP.[C-]#[N+]C	72.6 ± 0.4
C=N/C=N\C.P	72.9 ± 0.4
C.C=N/C=N/P	73.6 ± 0.4  (loss of methane)
C=NC.CN=P	78.7 ± 0.5
CN=P.[C-]#[N+]C.[H][H]	82.3 ± 0.5

* * *

Start: CSC1(C)NC=C1C
CS/C(C)=C(\C)C=N	26.7 ± 0.6  (ring opening)
CC1=CN=C1C.CS	62.6 ± 0.6  (loss of methanethiol)